Calculated reaction energies (electronic energies, gas phase; reactants and products apart; closed-shell steps only; ±3 kJ/mol)

reaction, reaction energy (kJ/mol)
C=N.[CH2-][S+](C)C>>[CH2-][S+](C)CCN  -95
CC[C@](C)(SS)[C@]1(C)CO1>>C/C=C(\C)C1(C)CO1.SS  99
CC[C@](C)(SS)[C@]1(C)CO1>>C=C(CO)C(C)(CC)SS  -27
CC[C@](C)(SS)[C@]1(C)CO1>>CC[C@](C)(SS)[C@@H](C)C=O  -74
CC[C@](C)(SS)[C@]1(C)CO1>>CCC(C)(CC(C)=O)SS  -107
CC[C@](C)(SS)[C@]1(C)CO1>>CC/C(C)=C(\C)COSS  14
C=C/C(=C/N)COC>>C=CC(=C)C=N.CO  69
C=C/C(=C/N)COC>>COCC1=CCC1N  66
C=C/C(=C/N)COC>>C/C=C(/C=N)COC  5
CC1CP(C)C(C)(C)OCO1>>C/C=C/P(C)C(C)(C)OCO  51
CC1CP(C)C(C)(C)OCO1>>C=CCP(C)C(C)(C)OCO  63
CC1CP(C)C(C)(C)OCO1>>CCCP(C)C(C)(C)OC=O  -49